Computed reactant, transition state and product (gas phase, no zero-point energy; machine-learned potential, ±0.6 kcal/mol)

CCCC(O)Cl → CCCC=O.Cl (loss of hydrogen chloride)

Start (Å)
C -1.911 -0.443 0.808
C -0.403 -0.444 0.601
C -0.019 0.393 -0.612
C 1.455 0.395 -0.935
O 2.168 0.804 0.178
Cl 1.993 -1.263 -1.459
H -2.190 -1.014 1.692
H -2.291 0.572 0.932
H -2.419 -0.885 -0.049
H 0.101 -0.051 1.482
H -0.049 -1.465 0.461
H -0.302 1.436 -0.442
H -0.558 0.049 -1.495
H 1.670 1.012 -1.807
H 3.100 0.840 -0.048

Saddle point (Å), 32.8 kcal/mol above the start
C -1.977 -0.336 0.919
C -0.473 -0.303 0.698
C -0.117 0.457 -0.571
C 1.322 0.549 -0.859
O 2.156 0.488 0.098
Cl 2.965 -1.204 -1.867
H -2.224 -0.908 1.811
H -2.378 0.670 1.045
H -2.487 -0.797 0.074
H 0.025 0.159 1.550
H -0.077 -1.315 0.613
H -0.476 1.496 -0.530
H -0.592 0.025 -1.455
H 1.678 0.789 -1.852
H 2.999 0.163 -0.364

Product (Å), 4.5 kcal/mol from the start
C -2.144 0.009 1.080
C -0.657 -0.184 0.825
C -0.251 0.353 -0.536
C 1.179 0.114 -0.899
O 1.971 -0.470 -0.190
Cl 4.515 -0.437 -1.967
H -2.429 -0.364 2.062
H -2.420 1.063 1.031
H -2.737 -0.523 0.337
H -0.069 0.313 1.596
H -0.398 -1.240 0.881
H -0.429 1.431 -0.611
H -0.857 -0.090 -1.334
H 1.506 0.497 -1.880
H 3.566 -0.541 -1.088

Bond lengths, start to saddle to product (Å; atoms in order): C4–Cl6 1.82, 2.61, 3.55; O5–H15 0.96, 1.01, 1.83; Cl6–H15 2.76, 2.03, 1.30


C=C(CC)C(C)(C)OCS → C=C(CC)C(C)(C)O.C=S

Start (Å)
C -2.242 -0.397 0.474
C -1.073 -0.022 -0.049
C -0.977 0.903 -1.237
C -2.297 1.476 -1.724
C 0.254 -0.520 0.505
C 0.109 -1.291 1.809
C 0.947 -1.402 -0.536
O 0.992 0.694 0.776
C 2.364 0.585 1.005
S 3.407 0.895 -0.459
H -2.306 -1.055 1.326
H -3.176 -0.054 0.057
H -0.294 1.711 -0.978
H -0.496 0.368 -2.061
H -2.791 2.051 -0.941
H -2.126 2.140 -2.570
H -2.981 0.693 -2.051
H -0.412 -0.692 2.553
H -0.432 -2.223 1.654
H 1.093 -1.548 2.200
H 0.289 -2.235 -0.776
H 1.169 -0.850 -1.445
H 1.879 -1.815 -0.151
H 2.628 1.317 1.762
H 2.660 -0.402 1.359
H 3.209 2.217 -0.489

Saddle point (Å), 37.5 kcal/mol above the start
C -2.200 -0.048 0.458
C -0.997 0.128 -0.091
C -0.791 0.922 -1.357
C -2.056 1.502 -1.971
C 0.244 -0.509 0.512
C 0.012 -1.185 1.848
C 0.903 -1.467 -0.478
O 1.140 0.640 0.787
C 2.594 0.397 1.167
S 3.341 1.330 -0.153
H -2.343 -0.618 1.363
H -3.085 0.375 0.008
H -0.092 1.738 -1.159
H -0.295 0.288 -2.095
H -2.552 2.188 -1.286
H -1.808 2.054 -2.876
H -2.763 0.718 -2.240
H -0.447 -0.503 2.559
H -0.628 -2.055 1.718
H 0.962 -1.529 2.254
H 0.143 -2.154 -0.850
H 1.345 -0.936 -1.316
H 1.683 -2.057 0.001
H 2.707 0.800 2.170
H 2.774 -0.673 1.147
H 1.602 1.194 -0.106

Product (Å), 13.5 kcal/mol from the start
C -2.434 -0.179 0.356
C -1.204 0.121 -0.067
C -0.948 1.145 -1.144
C -2.183 1.674 -1.856
C 0.037 -0.567 0.492
C -0.195 -1.228 1.839
C 0.558 -1.599 -0.507
O 1.062 0.405 0.746
C 3.967 0.517 1.004
S 4.658 1.103 -0.329
H -2.610 -0.895 1.144
H -3.307 0.290 -0.076
H -0.409 1.982 -0.693
H -0.267 0.717 -1.887
H -2.845 2.196 -1.166
H -1.895 2.378 -2.634
H -2.747 0.867 -2.320
H -0.573 -0.505 2.558
H -0.899 -2.053 1.757
H 0.753 -1.621 2.201
H -0.192 -2.367 -0.687
H 0.804 -1.135 -1.463
H 1.460 -2.065 -0.112
H 3.500 1.158 1.742
H 3.936 -0.548 1.212
H 1.371 0.750 -0.097

Bond lengths, start to saddle to product (Å; atoms in order): O8–C9 1.40, 1.52, 2.92; S10–H26 1.34, 1.74, 3.31; O8–H26 2.97, 1.15, 0.96


C#CNC(C)(C)OC → C=C(C)OC.C=C=N

Start (Å)
C 1.975 -2.195 -0.728
C 1.051 -1.712 -0.119
N -0.013 -1.213 0.537
C -0.615 0.073 0.186
C -0.586 0.257 -1.320
C -2.035 0.070 0.717
O 0.006 1.150 0.873
C 1.353 1.421 0.528
H 2.786 -2.625 -1.257
H -0.010 -1.385 1.530
H -1.025 1.222 -1.564
H 0.426 0.214 -1.714
H -1.165 -0.531 -1.797
H -2.607 -0.731 0.254
H -2.024 -0.077 1.797
H -2.506 1.027 0.509
H 1.436 1.837 -0.477
H 1.706 2.157 1.244
H 1.976 0.528 0.597

Saddle point (Å), 47.3 kcal/mol above the start
C 1.588 -1.881 -0.888
C 1.074 -1.852 0.266
N 0.226 -1.461 1.127
C -0.735 0.294 0.049
C -0.263 0.130 -1.274
C -2.094 -0.151 0.472
O -0.233 1.230 0.877
C 1.049 1.759 0.557
H 2.135 -2.513 -1.554
H 0.629 -0.915 1.884
H 0.262 0.975 -1.703
H 0.678 -0.756 -1.270
H -0.997 -0.306 -1.940
H -2.336 -1.099 0.003
H -2.142 -0.266 1.550
H -2.824 0.601 0.160
H 0.990 2.434 -0.296
H 1.368 2.313 1.434
H 1.752 0.954 0.343

Product (Å), 0.4 kcal/mol from the start
C 2.278 -2.246 -0.188
C 1.410 -1.886 0.728
N 0.610 -1.648 1.622
C -1.133 0.638 -0.291
C -0.819 0.662 -1.590
C -2.403 0.092 0.268
O -0.333 1.101 0.716
C 0.910 1.661 0.324
H 3.333 -2.132 -0.004
H 0.241 -0.696 1.623
H 0.113 1.050 -1.966
H 1.932 -2.644 -1.129
H -1.526 0.265 -2.300
H -3.045 -0.273 -0.527
H -2.191 -0.730 0.953
H -2.929 0.864 0.829
H 0.755 2.515 -0.336
H 1.396 1.986 1.238
H 1.527 0.916 -0.181

Bond lengths, start to saddle to product (Å; atoms in order): N3–C4 1.46, 2.27, 3.45; C5–H12 1.09, 1.29, 4.33; C1–H12 3.03, 1.50, 1.08